Lowest calculated barriers found (electronic energies, gas phase; products apart; from a machine-learned potential, ±0.6 kcal/mol)

{
  "reactant": "C=C(C)C(OC)SC",
  "reactions_kcal_mol": [
    {
      "product": "C=S.COC=C(C)C",
      "barrier": 40,
      "reaction_energy": 25
    },
    {
      "product": "C=O.CSC=C(C)C",
      "barrier": 47,
      "reaction_energy": 8,
      "type": "loss of formaldehyde"
    },
    {
      "product": "C=C(C)[CH-][S+](C)OC",
      "barrier": 69,
      "reaction_energy": 37,
      "type": "[1,2] shift of a group"
    },
    {
      "product": "C=C(C)C=S.COC",
      "barrier": 79,
      "reaction_energy": 20
    },
    {
      "product": "CCC(C)(C=O)SC",
      "barrier": 82,
      "reaction_energy": -19
    },
    {
      "product": "COC1SCC1(C)C",
      "barrier": 93,
      "reaction_energy": -8
    }
  ]
}